Calculated reaction energies (gas phase, electronic energies; products apart; closed-shell steps only; ±3 kJ/mol)

reaction, reaction energy (kJ/mol)
C[C@@H]1C=NC[C@@]1(C)N>>CC1=C(C)CN=C1.N  29
C[C@@H]1C=NC[C@@]1(C)N>>CC1=CN=CC1C.N  48
C[C@@H]1C=NC[C@@]1(C)N>>C=NCC(C)C(=C)N  74
C[C@@H]1C=NC[C@@]1(C)N>>C.CC1(N)C=CN=C1  87
C[C@@H]1C=NC[C@@]1(C)N>>CC/C=N\CC(C)=N  55
C[C@@H]1C=NC[C@@]1(C)N>>C/N=C\C(C)C(C)=N  65
O=c1[nH]oc(Br)c1CCl>>O=C(Br)/C(CCl)=C1\NO1  130
O=c1[nH]oc(Br)c1CCl>>O=C(Br)C1(CCl)NC1=O  -35
O=c1[nH]oc(Br)c1CCl>>Oc1noc(Br)c1CCl  -16
O=c1[nH]oc(Br)c1CCl>>C=C1C(=O)NOC1(Cl)Br  49
NC[C@H]1CC[C@H](N)CC1>>N.NCC1CC=CCC1  65
NC[C@H]1CC[C@H](N)CC1>>C=C1CCC(N)CC1.N  54
NC[C@H]1CC[C@H](N)CC1>>CCC(CN)CCC=N  74
NC[C@H]1CC[C@H](N)CC1>>N[C@@H]1CCC[C@@H](N)CC1  23
OCC[C@H]1CC[C@@H](CO)CC1>>C=O.C[C@H]1CC[C@@H](CO)CC1  73